Calculated reactions, lowest barriers found (gas phase, no zero-point energy; reactants and products apart)

Br.O=C(Cl)CC(F)(F)F
1. Cl.O=C(Br)CC(F)(F)F; activation energy 27.3 ± 0.7 kcal/mol; energy change -1.1 ± 0.7 kcal/mol
2. OC(Cl)(Br)CC(F)(F)F; activation energy 36.7 ± 0.6 kcal/mol; energy change 0.3 ± 0.6 kcal/mol  (addition)

* * *

Br.O=C(Cl)CO
1. Cl.O=C(Br)CO; activation energy 21.3 ± 0.4 kcal/mol; energy change -1.0 ± 0.5 kcal/mol
2. OCC(O)(Cl)Br; activation energy 24.4 ± 0.4 kcal/mol; energy change -2.2 ± 0.5 kcal/mol  (addition)

* * *

Cl.O=C(Cl)Cc1ccc(Cl)cc1
1. OC(Cl)(Cl)Cc1ccc(Cl)cc1; activation energy 35.4 ± 0.8 kcal/mol; energy change -0.6 ± 0.8 kcal/mol  (addition)
2. O=C(Cl)CC1C=CC(Cl)(Cl)C=C1; activation energy 48.8 ± 0.9 kcal/mol; energy change 18.7 ± 0.9 kcal/mol  (addition)
3. O=C(Cl)CC1=CC=C(Cl)CC1Cl; activation energy 49.4 ± 0.9 kcal/mol; energy change 11.9 ± 0.8 kcal/mol  (addition)
4. O=C(Cl)CC1(Cl)C=CC(Cl)=CC1; activation energy 50.5 ± 0.9 kcal/mol; energy change 16.8 ± 0.8 kcal/mol  (addition)
5. O=C(Cl)C[C@H]1C=CC(Cl)=C[C@@H]1Cl; activation energy 50.9 ± 0.9 kcal/mol; energy change 16.6 ± 0.9 kcal/mol  (addition)
6. O=C(Cl)CC1=CC=C(Cl)C(Cl)C1; activation energy 53.4 ± 0.9 kcal/mol; energy change 13.9 ± 0.8 kcal/mol  (addition)
7. O=C(Cl)CC1=C[C@H](Cl)[C@@H](Cl)C=C1; activation energy 57.0 ± 0.9 kcal/mol; energy change 15.4 ± 0.9 kcal/mol  (addition)

* * *

Cl.O=C(Cl)Cc1ccccc1
1. OC(Cl)(Cl)Cc1ccccc1; activation energy 33.8 ± 0.8 kcal/mol; energy change -0.1 ± 0.8 kcal/mol  (addition)
2. O=C(Cl)CC1=CC(Cl)C=CC1; activation energy 47.1 ± 0.8 kcal/mol; energy change 15.2 ± 0.8 kcal/mol  (addition)

* * *

Cl.N#CCC(=O)Cl
1. N#CCC(O)(Cl)Cl; activation energy 36.9 ± 0.5 kcal/mol; energy change -1.4 ± 0.5 kcal/mol  (addition)
2. N=C(Cl)CC(=O)Cl; activation energy 39.6 ± 0.5 kcal/mol; energy change -6.4 ± 0.5 kcal/mol  (addition)
3. OC1(Cl)CC(Cl)=N1; activation energy 73.0 ± 0.5 kcal/mol; energy change 16.9 ± 0.5 kcal/mol

* * *

Cl.O=C(Cl)CB(O)O
1. O=C(Cl)C[B-](O)([OH2+])Cl; activation energy 27.8 ± 0.6 kcal/mol; energy change 3.3 ± 0.6 kcal/mol  (addition)
2. OB(O)CC(O)(Cl)Cl; activation energy 37.1 ± 0.6 kcal/mol; energy change 2.5 ± 0.6 kcal/mol  (addition)

* * *

Cl.O=C(Cl)CO
1. OCC(O)(Cl)Cl; activation energy 38.5 ± 0.4 kcal/mol; energy change -0.7 ± 0.4 kcal/mol  (addition)

* * *

CC(=O)Cl.Cl
1. CC(O)(Cl)Cl; activation energy 35.2 ± 0.4 kcal/mol; energy change 0.2 ± 0.3 kcal/mol  (addition)